Calculated reactions, lowest barriers found (electronic energies, gas phase; products apart; closed-shell steps only; machine-learned potential)

Start: C=CC(O)(CO)C(C)=O
* C=C/C(O)=C(\C)O.C=O, barrier 36 ± 1 kcal/mol, energy change 25 ± 1 kcal/mol  (loss of formaldehyde)
* C=CC(=O)C(C)(O)CO, barrier 38 ± 1 kcal/mol, energy change 0 ± 1 kcal/mol
* O=C1CCCC1(O)CO, barrier 68 ± 2 kcal/mol, energy change -19 ± 1 kcal/mol
* C=CC(O)(CO)C(=C)O, barrier 75 ± 1 kcal/mol, energy change 12 ± 1 kcal/mol  ([1,3] hydrogen shift)
* CC(=O)C1(O)CCOC1, barrier 77 ± 1 kcal/mol, energy change -11 ± 1 kcal/mol
* C=C=C(CO)C(C)=O.O, barrier 77 ± 1 kcal/mol, energy change 21 ± 1 kcal/mol  (loss of water)
* C=C.CC(=O)C(=O)CO, barrier 86 ± 1 kcal/mol, energy change 16 ± 1 kcal/mol  (loss of ethylene)
* C=CC(=O)CO.CC=O, barrier 94 ± 1 kcal/mol, energy change 15 ± 1 kcal/mol  (loss of acetaldehyde)

---

Start: C/C=C(NC)\C(N=O)=N\C
* C=NC(=N\O)/C(=C\C)NC, barrier 21 ± 2 kcal/mol, energy change -17 ± 2 kcal/mol  ([1,5] hydrogen shift)
* C=CC1(NC)ON/C1=N\C, barrier 43 ± 2 kcal/mol, energy change -4 ± 2 kcal/mol
* C/C=C(/NC)C1=NOCN1, barrier 59 ± 2 kcal/mol, energy change -31 ± 2 kcal/mol
* C=C[C@]1(NC)[C@@H](N=O)N1C, barrier 69 ± 2 kcal/mol, energy change 16 ± 2 kcal/mol

---

Start: CCCCC[SiH3]
* CC1CCC[SiH2]1.[H][H], barrier 84 ± 1 kcal/mol, energy change 15 ± 1 kcal/mol  (loss of hydrogen)
* CCCC(C)[SiH3], barrier 92 ± 1 kcal/mol, energy change 1 ± 1 kcal/mol
* C=CC.CC[SiH3], barrier 93 ± 2 kcal/mol, energy change 23 ± 1 kcal/mol  (loss of propene)
* C=C.CCC[SiH3], barrier 95 ± 2 kcal/mol, energy change 26 ± 1 kcal/mol  (loss of ethylene)
* C=C[SiH3].CCC, barrier 110 ± 1 kcal/mol, energy change 24 ± 1 kcal/mol